Lowest calculated barriers found (gas phase, electronic energies; products apart; closed-shell steps only; from a machine-learned potential, ±0.7 kcal/mol)

Start: C#C/C=C\C(C=O)COC
→ COC[C@@H]1[C@@H]2C=C=CO[C@@H]21: ΔE 37 kcal/mol; activation energy 49 kcal/mol
→ COC[C@@H]1[C@@H]2C=C=C[C@H]1O2: ΔE 46 kcal/mol; activation energy 66 kcal/mol
→ COC[C@H]1[C@@H]2C=C=C[C@H]1O2: ΔE 49 kcal/mol; activation energy 69 kcal/mol
→ COCC1CC=C=CC1=O: ΔE 1 kcal/mol; activation energy 79 kcal/mol

Start: CC(=O)N/C=C/C(C=O)S(C)(=O)=O
→ C=S1(=O)OC(O)C1/C=C/NC(C)=O: ΔE 49 kcal/mol; activation energy 60 kcal/mol
→ C.CS(=O)(=O)C(C=O)/C=C/N=C=O: ΔE 18 kcal/mol; activation energy 87 kcal/mol
→ CC(=O)N[C@@H]1[C@@H](C=O)[C@@H]1S(C)(=O)=O: ΔE 5 kcal/mol; activation energy 90 kcal/mol

Start: O=CC(/C=C\Cl)CCO
→ O=C[C@@H]1CCO[C@@H]1CCl: ΔE -9 kcal/mol; activation energy 60 kcal/mol
→ O=C[C@@H]1CCO[C@H]1CCl: ΔE -10 kcal/mol; activation energy 60 kcal/mol
→ OCC[C@@H]1C=CO[C@H]1Cl: ΔE -3 kcal/mol; activation energy 62 kcal/mol
→ O=C[C@@]1(CCO)C[C@@H]1Cl: ΔE 6 kcal/mol; activation energy 71 kcal/mol
→ O=C[C@@H]1CCO[C@H](Cl)C1: ΔE -14 kcal/mol; activation energy 71 kcal/mol
→ O/C=C(/C=C\Cl)CCO: ΔE 1 kcal/mol; activation energy 73 kcal/mol
→ O=COCCC/C=C\Cl: ΔE -12 kcal/mol; activation energy 77 kcal/mol

Start: O=CC(/C=C/Cl)c1cccs1
→ O=C[C@@]1(c2cccs2)C[C@@H]1Cl: ΔE 1 kcal/mol; activation energy 57 kcal/mol
→ O=C[C@@]1(c2cccs2)C[C@H]1Cl: ΔE 3 kcal/mol; activation energy 57 kcal/mol
→ O/C=C(\C=C\Cl)c1cccs1: ΔE 0 kcal/mol; activation energy 67 kcal/mol
→ O=C[C@@H]1/C(=C/Cl)[C@@]12C=CCS2: ΔE 34 kcal/mol; activation energy 96 kcal/mol

Start: CS(=O)C(C=O)/C=C/C=O
→ C=S=O.O=C/C=C/C=C/O: ΔE 15 kcal/mol; activation energy 36 kcal/mol
→ C=S=O.O=C/C=C/CC=O: ΔE 14 kcal/mol; activation energy 37 kcal/mol
→ C[S+](O)/C(C=O)=C/C=C\[O-]: ΔE 10 kcal/mol; activation energy 41 kcal/mol
→ C[S+](O)/C(C=O)=C\C=C\[O-]: ΔE 8 kcal/mol; activation energy 42 kcal/mol
→ C[S+](O)/C(C=O)=C\C=C/[O-]: ΔE 11 kcal/mol; activation energy 45 kcal/mol
→ CS(=O)/C(C=O)=C/C=C\O: ΔE -1 kcal/mol; activation energy 72 kcal/mol
→ C[S+]1OC(CC=O)/C1=C/[O-]: ΔE 36 kcal/mol; activation energy 91 kcal/mol
→ C[S+]1OC(CC=O)/C1=C\[O-]: ΔE 36 kcal/mol; activation energy 94 kcal/mol

Start: COC/C=C\C(C=O)SC
→ C=S.COCC/C=C/C=O: ΔE 21 kcal/mol; activation energy 43 kcal/mol
→ C=S.COC/C=C\C=C/O: ΔE 31 kcal/mol; activation energy 44 kcal/mol
→ C=CCC(C=O)SC.C=O: ΔE 8 kcal/mol; activation energy 50 kcal/mol
→ C=O.CO/C=C/C=C/SC: ΔE 21 kcal/mol; activation energy 58 kcal/mol